Computed reactant, transition state and product (gas phase, no zero-point energy; ±2 kJ/mol)

COC([O-])(O)/C=C/[SiH3] → CO.O=C([O-])/C=C/[SiH3] (loss of methanol)

Start (Å)
C 1.2 -0.3 -1.0
C 0.7 0.1 0.2
C -0.4 -0.8 0.8
O -0.9 -1.7 0.2
O -1.5 0.4 1.1
C -2.8 0.1 0.7
Si 2.6 0.7 -1.7
H 0.8 -1.2 -1.4
H 1.0 1.0 0.8
H -2.7 -0.7 -0.1
H -3.4 -0.2 1.5
H -3.2 1.0 0.2
H 3.8 -0.0 -2.0
H 2.2 1.3 -3.1
H 2.9 1.9 -0.9
O -0.0 -1.1 2.2
H -0.4 -0.4 2.7

Saddle point (Å), 15 kJ/mol above the start
C 1.2 -0.4 -1.0
C 0.7 -0.1 0.2
C -0.2 -1.1 0.9
O -0.8 -1.9 0.2
O -1.4 0.6 1.2
C -2.7 0.3 0.7
Si 2.5 0.7 -1.8
H 0.8 -1.2 -1.5
H 1.1 0.7 0.8
H -2.7 -0.5 0.0
H -3.4 0.0 1.6
H -3.2 1.2 0.3
H 3.8 0.0 -2.0
H 2.1 1.3 -3.1
H 2.8 1.9 -0.9
O -0.1 -1.1 2.2
H -0.6 -0.3 2.4

Product (Å), -129 kJ/mol from the start
C 1.1 -1.0 -1.4
C 0.5 -0.8 -0.2
C -0.2 -1.8 0.6
O -0.2 -3.0 0.2
O -0.8 1.1 2.3
C -2.1 1.5 1.8
Si 2.0 0.3 -2.4
H 1.1 -2.1 -1.7
H 0.4 0.2 0.2
H -2.1 1.3 0.7
H -2.9 1.0 2.2
H -2.2 2.6 1.9
H 3.4 0.0 -2.5
H 1.5 0.3 -3.7
H 1.8 1.6 -1.7
O -0.8 -1.4 1.7
H -0.7 0.2 2.1

Changing bonds at start, saddle and product (Å; atoms numbered as listed): C3–O5 1.56, 2.08, 3.49; O16–H17 0.96, 0.98, 1.65; O5–H17 2.06, 1.76, 0.99